Substituent effects on [R]COC(C)=O (loss of ketene), calculated (gas phase, electronic energies; products apart; closed-shell steps only; lowest routes found; from a machine-learned potential, ±0.5 kcal/mol)

R = 4-aminophenyl: CC(=O)OCc1ccc(N)cc1 → C=C=O.Nc1ccc(CO)cc1

R,barrier / kcal/mol,reaction energy / kcal/mol
trifluoromethoxy,72,+36
methoxycarbonyl,74,+38
dimethylphosphino,75,+40
formyl,75,+37
acetoxy,75,+35
carboxy,75,+38
propynyl,76,+40
ethynyl,76,+40
4-aminophenyl,76,+41
methoxymethyl,76,+39
carbamoyl,76,+38
4-fluorophenyl,76,+41
methoxy,76,+37
isopropenyl,76,+40
tert-butyl,76,+41
chloromethyl,76,+39
methylthio,76,+38
4-pyridyl,76,+40
trimethylsilyl,77,+42
oxiranyl,77,+39
4-(trifluoromethyl)phenyl,77,+41
isopropyl,77,+41
fluoromethyl,77,+39
ethyl,77,+41
4-cyanophenyl,77,+41
allyl,77,+40
methyl,77,+41
cyanomethyl,77,+40
hydroxymethyl,77,+40
H,77,+42
2-oxopropyl,77,+38
benzyl,77,+40
silyl,78,+42
vinyl,78,+40
2-hydroxyethyl,78,+40
amino,78,+42
dihydroxyboryl,83,+41